Easiest reactions found, calculated (gas phase, no zero-point energy; products apart)

C1=NC12CS2
  C#N.[C]1CS1   Ea = 30.3 ± 0.3 kcal/mol, ΔE +24.3 ± 0.3 kcal/mol  (retro-[2+1] cycloaddition)
  C#N.C=C=S   Ea = 40.5 ± 2.0 kcal/mol, ΔE -20.2 ± 0.4 kcal/mol  (loss of hydrogen cyanide)
  [C-]#[N+]C1CS1   Ea = 45.7 ± 0.3 kcal/mol, ΔE -24.9 ± 0.3 kcal/mol
  S/C=C1C=N\1   Ea = 51.1 ± 0.5 kcal/mol, ΔE +3.1 ± 0.4 kcal/mol
  S=CC1C=N1   Ea = 53.7 ± 0.3 kcal/mol, ΔE -8.6 ± 0.3 kcal/mol
  SCC1=C=N1   Ea = 56.9 ± 0.3 kcal/mol, ΔE +21.7 ± 0.4 kcal/mol